Lowest calculated barriers found (gas phase, electronic energies; reactants and products apart)

Start: C=CC(OC/C=C\O)S(C)(=O)=O
* C=CC(O)S(C)(=O)=O.C=CC=O, ΔE +3.1 ± 0.8 kcal/mol, barrier 33.6 ± 0.9 kcal/mol
* C=CC(=O)S(C)(=O)=O.C=CCO, ΔE +9.7 ± 0.8 kcal/mol, barrier 45.3 ± 0.9 kcal/mol
* C=CC1OCCC(O)OS1(=C)=O, ΔE +36.1 ± 0.8 kcal/mol, barrier 67.8 ± 0.9 kcal/mol
* C/C=C(\OC/C=C\O)S(C)(=O)=O, ΔE -7.8 ± 0.8 kcal/mol, barrier 91.2 ± 0.8 kcal/mol  ([1,3] hydrogen shift)

Start: CC(C)O[C@H](O)[C@H](C)N
* CC(C)O.CC(N)C=O, ΔE +16.8 ± 0.6 kcal/mol, barrier 46.7 ± 0.6 kcal/mol

Start: CCN1NC1(C)O
* CCNNC(C)=O, ΔE -26.9 ± 0.5 kcal/mol, barrier 39.0 ± 0.5 kcal/mol
* CC[N-]/[NH+]=C(\C)O, ΔE +16.7 ± 0.5 kcal/mol, barrier 41.3 ± 0.5 kcal/mol  (ring opening)
* CCN(N)C(C)=O, ΔE -26.6 ± 0.5 kcal/mol, barrier 42.2 ± 0.5 kcal/mol
* C/C=N/C(C)(N)O, ΔE -34.6 ± 0.5 kcal/mol, barrier 55.1 ± 0.5 kcal/mol
* CC/N=C(/C)NO, ΔE +8.3 ± 0.5 kcal/mol, barrier 67.5 ± 2.1 kcal/mol
* CCN1N=C1C.O, ΔE +26.6 ± 0.5 kcal/mol, barrier 68.2 ± 0.5 kcal/mol  (loss of water)
* C=C(O)N(N)CC, ΔE -1.6 ± 0.5 kcal/mol, barrier 70.9 ± 0.5 kcal/mol

Start: O=C1C(=S)[C@H]2N[C@@H]12
* O=C1C=[NH+]C=C1[S-], ΔE -18.8 ± 2.1 kcal/mol, barrier 26.1 ± 2.1 kcal/mol  (ring opening)
* O=C=C([S-])C1C=[NH+]1, ΔE +43.0 ± 2.1 kcal/mol, barrier 45.1 ± 2.1 kcal/mol  (ring opening)
* O=C(C=S)C1C=N1, ΔE +5.8 ± 0.5 kcal/mol, barrier 55.2 ± 0.5 kcal/mol

Start: CC1=NC(=O)OCSS1
* CC1(N=C=O)OCSS1, ΔE -1.3 ± 0.7 kcal/mol, barrier 41.3 ± 0.7 kcal/mol  ([1,3] shift of a group)
* CC(=S)NC(=O)OC=S, ΔE +2.0 ± 0.6 kcal/mol, barrier 50.1 ± 0.7 kcal/mol
* CC(N=C=O)SSC=O, ΔE -5.6 ± 0.7 kcal/mol, barrier 52.0 ± 0.7 kcal/mol

Start: CC(=N)CSN.CC1=C(O)N(C)N1F
* CC(N)(F)CSN.CC1=NN(C)C1=O, ΔE -65.2 ± 1.0 kcal/mol, barrier -2.3 ± 1.0 kcal/mol